Isomers, calculated energies in kcal/mol (gas phase, electronic energies; best shapes found; from a machine-learned potential, ±0.6 kcal/mol)

| isomer | energy |
|---|---|
| CC(=O)n1c(F)coc1=N | 0 |
| CC(=O)N(C#N)/C(F)=C\O | 10 |
| C=C(O)n1c(F)coc1=N | 15 |
| C/C(O)=N\C(F)=C/OC#N | 25 |

---

| isomer | energy |
|---|---|
| CC(C)=C/C=N/O | 0 |
| CC(C)=C/C=[NH+]/[O-] | 10 |
| C=C(C)/C=C\NO | 17 |
| CC1(C)C=CN1O | 26 |

---

| isomer | energy |
|---|---|
| CC(=O)SC/C(O)=N\O | 0 |
| CC(=O)O/C(CS)=N/O | 3 |
| CC(=O)OC1(NO)CS1 | 14 |
| C=C(O)O/C(CS)=N/O | 26 |

---

| isomer | energy |
|---|---|
| C/C=C1\C(=N)CCC1C | 0 |
| CCC1(C#N)[C@H](C)[C@H]1C | 5 |
| CC[C@]12C(=N)C[C@H]1[C@@H]2C | 28 |
| C=CC(C)C(=C=N)CC | 29 |
| C/C=C/CNC#CCC | 47 |